[1,3] hydrogen shift: 17 computed examples (gas phase, no zero-point energy; closed-shell steps only)

barrier, reaction energy in kcal/mol
C=C1CNC(=N)O1>>C=C1CN=C(N)O1  54.0 ± 0.5  -3.1 ± 0.5
CC1(C)C=CC=C=C1O>>CC1(C)C=CC=CC1=O  17.0 ± 0.4  -54.1 ± 0.4
N#CC(=O)BN>>N#C/C(O)=B\N  84.5 ± 2.0  +27.6 ± 0.4
C=C(N)N(C)/N=C/CC>>C=C([NH-])[NH+](C)/N=C/CC  49.9 ± 0.6  +39.0 ± 0.6
CCNCN(C=N)NC>>CCNCN([C-]=N)[NH2+]C  62.5 ± 0.7  +61.4 ± 0.7
CO/C(O)=C(\C)Br>>COC(=O)C(C)Br  50.9 ± 0.5  -24.8 ± 0.5
CC1=N/C(=C/O)C1>>CC1=NC(CO)=C1  87.2 ± 0.5  +32.8 ± 0.5
CN/C=C(\C)NCN>>CN/C=C(\C)[N-]C[NH3+]  52.3 ± 0.6  +47.7 ± 0.6
C=C1CNC(=C)S1>>C=C1CN=C(C)S1  59.3 ± 0.5  -13.3 ± 0.5
CC(=O)C1CCOC1>>C=C(O)C1CCOC1  68.6 ± 0.3  +10.7 ± 0.3
C#CSC(C)N=O>>C#CS/C(C)=N/O  64.3 ± 0.5  -16.0 ± 0.5
CC1=NCC=C1F>>C=C1NCC=C1F  75.4 ± 0.5  +9.3 ± 0.5
N=C(O)NC([SiH3])=S>>N=C(O)/N=C(\[SiH3])S  38.5 ± 0.5  +11.1 ± 0.5
C=CNC(C)=S>>C=C/N=C(\C)S  36.4 ± 0.5  +11.3 ± 0.4
CCNSC(=O)S>>CCNSC(O)=S  32.8 ± 0.5  +3.0 ± 0.5
CC(C)CC(=N)F>>CC(C)/C=C(/N)F  73.5 ± 0.5  +11.1 ± 0.5
CNC(=N)C(=O)NC(C)N>>CNC(=N)/C([O-])=N/C(C)[NH3+]  46.0 ± 0.7  +36.5 ± 0.7